[1,3] hydrogen shift, calculated (electronic energies, gas phase; closed-shell steps only; from a machine-learned potential)

(barrier; kcal/mol)
NCOC(F)C(F)=S>>NCO/C(F)=C(/F)S  73.9 ± 0.6
CP(C)(=O)CCS(C)(=O)=O>>C=S(=O)(O)CCP(C)(C)=O  64.0 ± 0.7
CC(=O)CCCCO>>C/C(O)=C\CCCO  69.3 ± 0.3
CCC(=O)CC(=N)CO>>CCC(=O)/C=C(/N)CO  55.4 ± 0.6
O[C@]12CSO[C@@]1(F)N2CS>>OC12CSOC1(F)[NH+]2C[S-]  41.5 ± 0.7
CCS(C)(=O)=O>>CC=S(C)(=O)O  64.4 ± 0.4
C#CC#CSC(C)=O>>C#CC#CSC(=C)O  72.5 ± 0.6
C=C(S)C(Br)N(S)CC>>CCN(S)C(Br)C(C)=S  58.3 ± 0.7
S=C1CONC1Cl>>SC1=C(Cl)NOC1  73.0 ± 0.5
O=C=C=NCS>>O=C=C/N=C/S  52.1 ± 0.4
CP(C)(=O)CC[N+](=O)[O-]>>CP(C)(=O)C/C=[N+](\[O-])O  66.8 ± 0.6
CP(C)(=O)CC[N+](=O)[O-]>>CP(C)(=O)C/C=[N+](/[O-])O  69.5 ± 0.6
O=C1NC(S)C=NO1>>O=C1[NH2+]C([S-])C=NO1  44.2 ± 0.6
C/C=C(/N)NCC>>C/[C-]=C(/[NH3+])NCC  76.5 ± 0.5
CSCC(F)C(=N)C(C)=O>>C=C(O)C(=N)C(F)CSC  73.5 ± 0.7
NC(=O)CCC(F)(F)F>>N/C(O)=C/CC(F)(F)F  70.0 ± 0.6
CCCCC(=O)C(N)=O>>CCC/C=C(\O)C(N)=O  75.8 ± 0.6
COC(=O)CCON=O>>CO/C(O)=C/CON=O  73.0 ± 0.6
C/C=C(/N)NCC>>CC/N=C(\N)CC  55.5 ± 0.5
CCS(C)(=O)=O>>C=S(=O)(O)CC  62.6 ± 0.4
[N-]=[N+]=NC(=O)CC[N+](=O)[O-]>>[N-]=[N+]=NC(=O)C/C=[N+](\[O-])O  66.2 ± 0.7
COCNC=N>>COC/N=C/N  48.0 ± 0.4
O=CCCCCO>>O/C=C/CCCO  71.1 ± 0.3
C/C([O-])=C\C(=O)Cc1ccncc1>>CC(=O)C/C([O-])=C/c1ccncc1  67.2 ± 0.9
C/C(S)=C(SC#N)\C(F)=C\O>>CC(=S)C(SC#N)/C(F)=C/O  61.5 ± 0.8